[R]C=COCC=C: computed barriers against R (gas phase, electronic energies; closed-shell steps only; lowest routes found; machine-learned potential, ±0.5 kcal/mol)

R = allyl: C=CC/C=C/OCC=C → C=CCCC1C=CCO1

| R | barrier (kcal/mol) | reaction energy (kcal/mol) |
|---|---|---|
| carboxy | 86 | -14 |
| methylthio | 89 | -17 |
| difluoromethyl | 89 | -19 |
| ethynyl | 89 | -16 |
| hydroxymethyl | 90 | -20 |
| methyl | 91 | -18 |
| allyl | 93 | -18 |
| dihydroxyboryl | 94 | -13 |